Loss of acetone, calculated reaction energy and barrier (gas phase, no zero-point energy; products apart; closed-shell steps only)

reaction energy, barrier in kcal/mol
C=C(C)OP(C)O → C=PO.CC(C)=O: 28.3 ± 0.5, 50.1 ± 0.5
CC#CC(O)(Br)CC(C)(C)O → CC#CC(C)(O)Br.CC(C)=O: 8.2 ± 0.8, 90.0 ± 0.8
C=C=CC(C)(CC)C(C)(C)O → C=C=CC(C)CC.CC(C)=O: 8.9 ± 0.4, 84.5 ± 0.5
CC(=O)N(CF)C(C)(C)C → CC(C)=NCF.CC(C)=O: 26.8 ± 0.7, 97.5 ± 0.7
C=C(C)OP(C)O → CC(C)=O.CP=O: 23.5 ± 0.5, 27.2 ± 0.5
C=C(C)OC(C)=C=CC → C=C=C=CC.CC(C)=O: 11.4 ± 0.4, 53.3 ± 0.4